Loss of hydrogen sulfide, calculated barrier and reaction energy (electronic energies, gas phase; products apart; closed-shell steps only; machine-learned potential, ±0.5 kcal/mol)

barrier, reaction energy in kcal/mol
- C=NC(N)(S)OC → C=NC(=N)OC.S: 29.9, 4.6
- S[C@@]12C[C@@H]1NCN2 → C1N=C2CC2N1.S: 79.8, 52.1
- CC1=C(N)C(S)OC1 → Cc1cocc1N.S: 42.6, 7.8
- NC/C=C(\N)C(S)CO → N/C=C/C(N)=C\CO.S: 71.7, 16.6
- CCC[C@@]1(C)C[C@@H](S)CO1 → CCCC1(C)C=CCO1.S: 71.0, 20.1
- SN1C=CCC1 → C1=CCN=C1.S: 43.8, -1.2